Loss of hydrogen fluoride: 21 computed examples (electronic energies, gas phase; products apart; closed-shell steps only; from a machine-learned potential)

(barrier, reaction energy; eV)
C=NC#C[C@H]1C[C@](F)(Br)O1 → C=NC#CC1C=C(Br)O1.F: 2.77 ± 0.03, +1.22 ± 0.03
COCC1(F)CC1=S → CO/C=C1\CC1=S.F: 3.05 ± 0.02, +0.47 ± 0.02
C[C@H](Cl)[C@@H](N)CC(C)(C)F → C=C(C)C[C@H](N)[C@H](C)Cl.F: 2.40 ± 0.03, +0.69 ± 0.03
C=C(N)C(C)(F)CCN → C=C(CCN)C(C)=N.F: 3.00 ± 0.03, +0.49 ± 0.03
CC1(C)C(=N)O[C@H](F)[C@H]1Cl → CC1(C)C(=N)OC=C1Cl.F: 2.72 ± 0.03, +0.82 ± 0.03
CC1=C(C)C(C)(F)NC1 → C=C1NCC(C)=C1C.F: 1.43 ± 0.03, +0.63 ± 0.03
CC1(F)CSc2n[bH-][nH+]n21 → C=C1CSc2n[bH-][nH+]n21.F: 2.07 ± 0.03, +0.76 ± 0.03
C[C@H](F)[C@](F)(CO)OCN → C=CC(F)(CO)OCN.F: 2.98 ± 0.03, +0.87 ± 0.03
C[C@H](CF)[C@H](O)CO[SiH3] → C[C@@H]1C[C@@H](O[SiH3])[C@H]1O.F: 3.99 ± 0.03, +0.60 ± 0.03
CC(C)(F)CC(C)(C)OCl → C=C(C)CC(C)(C)OCl.F: 2.48 ± 0.03, +0.68 ± 0.03
CC(C)(F)CC(C)(C)OCl → CC(C)=CC(C)(C)OCl.F: 2.59 ± 0.03, +0.71 ± 0.03
CC[C@H]1CC[C@@H]1CF → C=C1CCC1CC.F: 2.81 ± 0.02, +0.59 ± 0.02
CC(F)CCC(C)(C)C → C=CCCC(C)(C)C.F: 2.63 ± 0.03, +0.76 ± 0.03
C[C@]1(N)C[C@@]1(O)F → CC1(N)CC1=O.F: 2.23 ± 0.02, +0.83 ± 0.02
CC(F)NC(=O)SCO → C/C=N/C(=O)SCO.F: 2.41 ± 0.03, +0.95 ± 0.03
C[C@@H](O)[C@@H](C)N(C)F → C=N[C@H](C)[C@@H](C)O.F: 2.06 ± 0.02, -1.38 ± 0.02
FC1(N=S)NSCOO1 → F.S=NC1=NSCOO1: 2.20 ± 0.09, +0.29 ± 0.09
CN[C@H]1N[C@H](C)[C@H]1F → CNC1C=C(C)N1.F: 2.82 ± 0.03, +0.57 ± 0.02
C#CC(C)(F)CF → C#C/C(C)=C/F.F: 2.78 ± 0.02, +0.40 ± 0.02
C[C@H]1C[C@H]1[C@@](C)(F)C#N → C/C(C#N)=C1/CC1C.F: 2.98 ± 0.03, +0.72 ± 0.03
O=C(Br)C1(F)CCO1 → F.O=C(Br)C1=CCO1: 2.72 ± 0.02, +0.98 ± 0.02